Calculated relative energies of isomers, kcal/mol (electronic energies, gas phase; best shapes found; from a machine-learned potential, ±0.7 kcal/mol)

isomer,energy
C/C=C/[C@@]1(C)C[C@@]1(C)SC,0
C=C(CC(C)C1CC1)SC,4
CS[C@]1(C)C[C@]1(C)C1CC1,9